Calculated reactions (gas phase, no zero-point energy; relative to separate molecules; closed-shell steps only)

**C=C=CCl.NO**
→ C/C(=C/Cl)ON: activation energy 46.5 ± 0.4 kcal/mol  (addition)
→ C=C(CCl)ON: activation energy 47.7 ± 0.4 kcal/mol  (addition)
→ NOC/C=C/Cl: activation energy 49.6 ± 0.4 kcal/mol  (addition)

**C=C=CO.NO**
→ C=CC=O.[NH3+][O-]: activation energy 13.2 ± 0.4 kcal/mol
→ C=CC(O)ON: activation energy 43.6 ± 0.4 kcal/mol  (addition)
→ C/C(=C\O)ON: activation energy 47.1 ± 0.4 kcal/mol  (addition)

**C=C=CCC(=O)O.NO**
→ C=C=CCC(=O)ON.O: activation energy 44.8 ± 0.6 kcal/mol
→ C=C(CCC(=O)O)ON: activation energy 49.7 ± 0.6 kcal/mol  (addition)

**C=C=CC=O.NO**
→ C=C(/C=C\O)ON: activation energy 18.0 ± 0.5 kcal/mol  (addition)
→ C=C=CC(O)ON: activation energy 36.7 ± 0.5 kcal/mol  (addition)
→ C/C(=C\C=O)ON: activation energy 48.5 ± 0.5 kcal/mol  (addition)

**C=C=Cc1cccs1.NO**
→ C=C/C=C1\C=CC=[S+]1.[NH-]O: activation energy 39.6 ± 2.1 kcal/mol  (hydrogen transfer between molecules)
→ NOC/C=C\c1cccs1: activation energy 51.4 ± 0.7 kcal/mol  (addition)
→ C=C=CC1C=CC=[S+]1.N[O-]: activation energy 55.5 ± 2.1 kcal/mol  (hydrogen transfer between molecules)
→ C=C=CC1=CCC(NO)S1: activation energy 60.7 ± 0.7 kcal/mol  (addition)
→ C=C=C[C@H]1SC=C[C@@H]1ON: activation energy 63.3 ± 0.7 kcal/mol  (addition)
→ C=C(/C=C1/CC=CS1)ON: activation energy 66.9 ± 0.7 kcal/mol  (addition)

**C=C=CC1CO1.c1c[nH]cn1**
→ C1=N[C@H]2N[C@@H]1C/C2=C/[C@H]1CO1: activation energy 27.8 ± 0.8 kcal/mol  ([4+2] cycloaddition)
→ C#C[C@H]([C@H]1CNC=N1)[C@@H]1CO1: activation energy 46.0 ± 0.8 kcal/mol  (addition)
→ C=C[C@H]([C@H]1C=NC=N1)[C@@H]1CO1: activation energy 48.1 ± 0.8 kcal/mol  (addition)
→ C=C[C@H]([C@H]1C=NC=N1)[C@H]1CO1: activation energy 48.3 ± 0.8 kcal/mol  (addition)
→ C=C(C[C@H]1CO1)[C@H]1C=NC=N1: activation energy 49.6 ± 0.8 kcal/mol  (addition)
→ C1=NC=N[C@H]1C/C=C/[C@H]1CO1: activation energy 49.8 ± 0.8 kcal/mol  (addition)
→ C(=C[C@H]1C=NCN1)=C[C@@H]1CO1: activation energy 58.7 ± 0.8 kcal/mol  (addition)

**C=C=CCC(=O)O.c1c[nH]cn1**
→ C=C1[C@H](CC(=O)O)[C@H]2C=N[C@@H]1N2: activation energy 26.8 ± 0.8 kcal/mol  ([4+2] cycloaddition)
→ C#C[C@H](CC(=O)O)[C@H]1CNC=N1: activation energy 46.0 ± 0.8 kcal/mol  (addition)
→ C=C[C@H](CC(=O)O)[C@H]1C=NC=N1: activation energy 48.4 ± 0.8 kcal/mol  (addition)

**C=C=CN.c1c[nH]cn1**
→ C=CC=N.c1c[nH]cn1: activation energy 22.9 ± 0.6 kcal/mol
→ N/C=C1/C[C@H]2N=C[C@@H]1N2: activation energy 25.1 ± 0.6 kcal/mol  ([4+2] cycloaddition)
→ C=C(C=N)C1CN=CN1: activation energy 37.5 ± 0.6 kcal/mol  (addition)
→ C/C(=C/N)n1ccnc1: activation energy 44.3 ± 0.6 kcal/mol  (addition)
→ NC#CCC1CN=CN1: activation energy 44.8 ± 0.6 kcal/mol  (addition)
→ C/C(=C\N)C1C=NC=N1: activation energy 47.3 ± 0.7 kcal/mol  (addition)
→ C#C[C@H](N)[C@H]1CNC=N1: activation energy 48.8 ± 0.7 kcal/mol  (addition)
→ C=C=C(N)C1N=CCN1: activation energy 55.7 ± 0.6 kcal/mol  (addition)